Lowest calculated barriers found (gas phase, electronic energies; relative to separate molecules; machine-learned potential, ±0.9 kcal/mol)

reaction, barrier, reaction energy (kcal/mol)
BC/C=C\CC.O=c1[nH]c(F)ns1 >> B/C=C\[C@H](CC)[C@]1(O)NC(F)=NS1  44  1
BC/C=C\CC.O=c1[nH]c(F)ns1 >> B/C=C\[C@H](CC)[C@@]1(O)NC(F)=NS1  48  3